Lowest calculated barriers found (gas phase, no zero-point energy; relative to separate molecules; products apart, ions in contact; closed-shell steps only; from a machine-learned potential)

Start: C[C@H]1C[C@](C)(P)SC1=S

| product | barrier (eV) | reaction energy (eV) |
|---|---|---|
| CC(=P)CC(C)C(=S)S | 2.86 ± 0.03 | 0.87 ± 0.03 |

* * *

Start: C=C(S)/C(CN)=C1\OC1C

| product | barrier (eV) | reaction energy (eV) |
|---|---|---|
| C=C(S)[C@]1(CN)C(=O)[C@@H]1C | 1.13 ± 0.09 | -0.34 ± 0.03 |
| C=C(S)/C(=C\N)C(=O)CC | 1.56 ± 0.03 | -1.84 ± 0.03 |
| CC(=S)/C(CN)=C1\OC1C | 2.23 ± 0.03 | -0.45 ± 0.03 |
| C=C1S[C@]1(CN)[C@@H]1O[C@H]1C | 2.71 ± 0.03 | -0.08 ± 0.03 |

* * *

Start: ClOPCBr.NOC(=O)Cl

| product | barrier (eV) | reaction energy (eV) |
|---|---|---|
| ClOP(Cl)CBr.NOC=O | 2.07 ± 0.03 | -0.99 ± 0.03 |
| NOC(Cl)OP(CBr)OCl | 2.14 ± 0.03 | -0.71 ± 0.03 |
| NOP(CBr)OCl.O=CCl | 2.33 ± 0.03 | -0.43 ± 0.03 |

* * *

Start: C[S+](C(=O)CC#N)C(C)(C)C

| product | barrier (eV) | reaction energy (eV) |
|---|---|---|
| C[SH+]C(C)(C)C.N#CC=C=O | 1.61 ± 0.03 | 0.09 ± 0.03 |
| C[S+](C(=O)C=C=N)C(C)(C)C | 3.15 ± 0.04 | 0.16 ± 0.03 |
| C[S+](CC#N)C(C)(C)C.[C-]#[O+] | 3.34 ± 0.09 | -0.10 ± 0.03 |
| C[S+](CC(=O)C#N)C(C)(C)C | 3.50 ± 0.03 | 0.24 ± 0.03 |

* * *

Start: O=C(O)Cc1cccc(CC2CO2)c1

| product | barrier (eV) | reaction energy (eV) |
|---|---|---|
| O=CCCc1cccc(CC(=O)O)c1 | 2.69 ± 0.09 | -0.96 ± 0.02 |
| CC(=O)Cc1cccc(CC(=O)O)c1 | 2.69 ± 0.09 | -1.25 ± 0.02 |

* * *

Start: O[C@H]1CN2[C@H]1C[C@H]2F

| product | barrier (eV) | reaction energy (eV) |
|---|---|---|
| C=NC(F)C/C=C/O | 1.43 ± 0.09 | -0.83 ± 0.02 |
| CN1[C@H](F)C[C@H]1C=O | 3.35 ± 0.02 | -0.75 ± 0.02 |
| O=CCN1CCC1F | 3.35 ± 0.02 | -0.72 ± 0.02 |